Isomers by computed energy, kcal/mol (gas phase, electronic energies; best shapes found; machine-learned potential, ±0.6 kcal/mol)

| isomer | energy |
|---|---|
| O=C1CC(Br)O/C1=N/OS | 0.0 |
| O=NC1=C(OS)CC(Br)O1 | 26.3 |
| O/N=C1/OC(Br)C/C1=[O+]/[S-] | 29.5 |
| SO[C@@]12C[C@H](Br)OC1=NO2 | 35.1 |
| O=N[C@@H]1O[C@H](Br)C/C1=[O+]/[S-] | 45.7 |

| isomer | energy |
|---|---|
| CC/C(NC)=C(\P)SC | 0.0 |
| CC/C(=[NH+]\C)C(C)(P)[S-] | 7.8 |
| CCC(NC)C(=P)SC | 8.0 |
| CNC1(C(P)SC)CC1 | 18.0 |

| isomer | energy |
|---|---|
| CCCC(=N)C(C)OC | 0.0 |
| CCC/C(N)=C(\C)OC | 2.8 |
| CC/C=C(\[NH3+])[C-](C)OC | 67.6 |

| isomer | energy |
|---|---|
| CC1(C)CC(O)=[N+]1CCl | 0.0 |
| CC(C)(C)N(C#[O+])CCl | 15.2 |
| CC(C)(C)/[N+](C=O)=C\Cl | 18.6 |
| CC1(C)C[N+]1(C=O)CCl | 25.0 |
| CC(C)(C)N=C=[O+]CCl | 28.5 |
| CC(C)(C)[N+]1=C(O)C1Cl | 36.8 |